Computed reactions, easiest found (electronic energies, gas phase; products apart; closed-shell steps only)

NC(=O)[SiH2]CCO

| product | barrier (kcal/mol) | reaction energy (kcal/mol) | kind |
|---|---|---|---|
| C=C.NC(=O)[SiH2]O | 37.0 ± 0.5 | -7.5 ± 0.5 | loss of ethylene |
| N=C(O)[SiH2]CCO | 45.7 ± 0.5 | 12.0 ± 0.5 | [1,3] hydrogen shift |
| N/C(O)=[SiH]\CCO | 58.1 ± 0.5 | 40.8 ± 0.5 | [1,3] hydrogen shift |
| C=O.C[SiH2]C(N)=O | 91.8 ± 0.5 | 18.3 ± 0.5 | loss of formaldehyde |

C=C(C)[SiH2]COc1ccccc1

| product | barrier (kcal/mol) | reaction energy (kcal/mol) | kind |
|---|---|---|---|
| C=C1C[C@@H]2C=CC=C[C@H]2OC[SiH2]1 | 67.7 ± 0.9 | 22.5 ± 0.8 |  |
| C=[SiH]C(=C)C.Oc1ccccc1 | 72.5 ± 0.8 | 28.9 ± 0.8 |  |
| C=C(C)[SiH2]C=O.c1ccccc1 | 107.3 ± 1.0 | 14.1 ± 0.8 |  |

C=C(C)O/C(=C\CC)OC

| product | barrier (kcal/mol) | reaction energy (kcal/mol) | kind |
|---|---|---|---|
| C=C=C.CCCC(=O)OC | 57.2 ± 0.4 | 2.9 ± 0.4 |  |
| C=C(C)OC(=O)C(C)CC | 70.2 ± 2.0 | -36.1 ± 0.4 | [1,3] shift of a group |
| COC1=CCCCC(C)O1 | 111.1 ± 0.5 | -16.4 ± 0.4 |  |

ClC#C[C@@]12C[C@@H](CN1)O2

| product | barrier (kcal/mol) | reaction energy (kcal/mol) | kind |
|---|---|---|---|
| [O-]C1C[NH+]=C(C#CCl)C1 | 22.7 ± 0.6 | 17.9 ± 0.6 | ring opening |
| C=CCNC(=O)C#CCl | 53.6 ± 0.7 | -27.9 ± 0.6 |  |